[R]CC(=O)OP(=O)(O)O ([1,3] hydrogen shift): calculated barriers for 5 substituents R (gas phase, no zero-point energy; lowest routes found; machine-learned potential, ±0.8 kcal/mol)

R = cyclopropyl: O=C(CC1CC1)OP(=O)(O)O → O=C(CC1CC1)OP(=O)([O-])[OH2+]

R,barrier / kcal/mol,reaction energy / kcal/mol
oxiranyl,47.5,30.0
cyclopropyl,48.8,30.5
4-fluorophenyl,50.8,30.9
methoxy,52.0,31.9
aminomethyl,52.5,31.9